Computed reactant, transition state and product (electronic energies, gas phase; machine-learned potential, ±0.7 kcal/mol)

C=C=C=NC(C)(O)CCC → C=CC#N.CCCC(C)=O

23
reactant, positions in Å
C -3.22 -2.70 -0.66
C -2.50 -1.60 -0.62
C -1.86 -0.50 -0.56
N -1.28 0.59 -0.45
C 0.11 0.72 -0.92
C 0.17 1.90 -1.86
O 0.56 -0.39 -1.66
C 0.98 0.95 0.32
C 0.99 -0.20 1.32
C 1.92 0.09 2.49
H -4.23 -2.73 -0.28
H -2.82 -3.62 -1.07
H 1.19 2.04 -2.21
H -0.47 1.71 -2.72
H -0.17 2.80 -1.35
H 0.46 -1.18 -1.13
H 0.63 1.86 0.81
H 2.00 1.14 -0.04
H -0.02 -0.38 1.68
H 1.32 -1.12 0.82
H 1.61 0.99 3.02
H 2.94 0.24 2.14
H 1.93 -0.74 3.20

23
transition state, 17.3 kcal/mol above the reactant
C -2.68 -2.67 -0.91
C -1.94 -1.57 -0.83
C -2.02 -0.30 -0.34
N -1.53 0.77 -0.15
C 0.18 0.65 -0.90
C 0.05 1.79 -1.88
O 0.33 -0.53 -1.42
C 0.99 0.94 0.35
C 0.99 -0.19 1.37
C 1.91 0.13 2.55
H -3.68 -2.72 -0.51
H -2.28 -3.56 -1.38
H 1.02 1.91 -2.37
H -0.69 1.54 -2.64
H -0.22 2.71 -1.38
H -0.57 -1.19 -1.27
H 0.64 1.87 0.80
H 2.02 1.11 0.00
H -0.02 -0.35 1.73
H 1.31 -1.11 0.89
H 1.59 1.04 3.06
H 2.94 0.27 2.22
H 1.90 -0.68 3.28

23
product, -34.9 kcal/mol relative to the reactant
C -3.44 -2.16 -0.18
C -2.34 -1.44 -0.42
C -2.20 -0.09 0.03
N -2.05 1.01 0.39
C 0.69 0.52 -1.25
C 0.38 1.70 -2.13
O 0.44 -0.61 -1.59
C 1.31 0.83 0.09
C 1.47 -0.38 0.99
C 2.09 -0.01 2.33
H -4.27 -1.75 0.38
H -3.52 -3.17 -0.54
H 1.25 2.35 -2.22
H 0.06 1.36 -3.11
H -0.42 2.28 -1.66
H -1.50 -1.82 -0.98
H 0.69 1.59 0.57
H 2.27 1.31 -0.09
H 0.49 -0.83 1.15
H 2.07 -1.13 0.48
H 1.48 0.72 2.86
H 3.08 0.43 2.19
H 2.20 -0.88 2.97

Bond lengths, start to saddle to product (Å; atoms in order): N4–C5 1.47, 1.87, 3.23; O7–H16 0.96, 1.13, 2.36; C2–H16 3.04, 1.49, 1.08


CC1(C)CC(F)C=C1O → CC1(C)C=CC=C1O.F (loss of hydrogen fluoride)

20
reactant, positions in Å
C 0.88 -0.56 -1.58
C 0.03 0.01 -0.45
C -1.22 0.69 -1.03
C 0.82 0.97 0.46
C 0.37 0.67 1.89
F -0.63 1.59 2.26
C -0.19 -0.70 1.82
C -0.38 -1.05 0.54
O -0.95 -2.21 0.14
H 1.23 0.25 -2.23
H 1.75 -1.09 -1.18
H 0.32 -1.25 -2.21
H -1.81 1.15 -0.24
H -1.85 -0.02 -1.56
H -0.92 1.47 -1.74
H 0.67 2.02 0.21
H 1.89 0.75 0.37
H 1.16 0.81 2.62
H -0.46 -1.29 2.68
H -0.88 -2.27 -0.81

20
transition state, 50.9 kcal/mol above the reactant
C 1.04 -0.75 -1.41
C 0.07 -0.03 -0.46
C -1.06 0.64 -1.24
C 0.79 0.95 0.46
C 0.71 0.39 1.78
F -0.71 2.08 2.04
C -0.10 -0.76 1.82
C -0.49 -1.00 0.53
O -1.32 -1.98 0.19
H 1.47 -0.03 -2.11
H 1.85 -1.22 -0.86
H 0.53 -1.51 -2.00
H -1.75 1.13 -0.56
H -1.61 -0.08 -1.86
H -0.65 1.39 -1.92
H 0.05 1.80 0.86
H 1.74 1.37 0.13
H 1.23 0.79 2.63
H -0.42 -1.30 2.69
H -1.48 -1.95 -0.76

20
product, +8.5 kcal/mol relative to the reactant
C 1.07 -0.86 -1.42
C 0.14 -0.13 -0.45
C -0.95 0.63 -1.21
C 0.93 0.77 0.47
C 0.81 0.34 1.74
F -1.12 2.80 1.51
C -0.07 -0.83 1.80
C -0.46 -1.10 0.54
O -1.28 -2.11 0.17
H 1.52 -0.15 -2.12
H 1.86 -1.38 -0.89
H 0.51 -1.59 -2.01
H -1.62 1.15 -0.52
H -1.54 -0.04 -1.83
H -0.50 1.37 -1.87
H -0.50 2.12 1.40
H 1.54 1.59 0.12
H 1.30 0.77 2.61
H -0.35 -1.37 2.69
H -1.43 -2.05 -0.78

Changing bonds at start, saddle and product (Å; atoms numbered as listed): C4–H16 1.09, 1.21, 2.18; C5–F6 1.41, 2.22, 3.14; F6–H16 2.47, 1.42, 0.93